Calculated reactions (gas phase, no zero-point energy; reactants and products apart; from a machine-learned potential, ±0.6 kcal/mol)

OCC[C:1]1=[N:2][NH:3][C:4]1=S → OCC[C:1]#[N:2].S=[C:4]=[NH:3] (retro-[2+2] cycloaddition): broken C1-C4, N2-N3; activation energy 25 kcal/mol; ΔE -39 kcal/mol

OCCC1=N[NH:1][C:2]1=S → OCCC(N=[NH:1])=[C:2]=S (ring opening): broken N1-C2; activation energy 25 kcal/mol; ΔE +4 kcal/mol

S=C1N[N:4]=C1[CH2:3][CH2:2][OH:1] → S=C1N[NH:4]C1=[CH2:3].[O:1]=[CH2:2] (loss of formaldehyde): broken O1-H5, C2-C3; formed N4-H5; activation energy 38 kcal/mol; ΔE +21 kcal/mol

C(C[OH:1])C1=NN[C:2]1=[S:3] → C1C[O:1][C:2]2([SH:3])NN=C12 (rearrangement): broken O1-H4; formed O1-C2, S3-H4; activation energy 48 kcal/mol; ΔE +14 kcal/mol

OCCC1=N[NH:1]C1=[S:2] → OCCC1=N[N:1]=C1[SH:2] ([1,3] hydrogen shift): broken N1-H3; formed S2-H3; activation energy 60 kcal/mol; ΔE +23 kcal/mol


C#CC[CH:1]=[O:2].CC[OH:3] → C#CC[CH:1]([OH:2])[O:3]CC (addition): broken O3-H4; formed C1-O3, O2-H4; activation energy 29 kcal/mol; ΔE -17 kcal/mol

CC[OH:3].O=CC[C:1]#[CH:2] → CC[O:3][C:1](CC=O)=[CH2:2] (addition): broken O3-H4; formed C1-O3, C2-H4; activation energy 48 kcal/mol; ΔE -36 kcal/mol

CC[OH:3].O=CC[C:1]#[CH:2] → CC[O:3]/[CH:2]=[CH:1]/CC=O (addition): broken O3-H4; formed C1-H4, C2-O3; activation energy 48 kcal/mol; ΔE -33 kcal/mol

C#C[CH2:2][CH:1]=O.CC[OH:3] → C#C[CH3:2].CC[O:3][CH:1]=O (exchange): broken C1-C2, O3-H4; formed C1-O3, C2-H4; activation energy 60 kcal/mol; ΔE -16 kcal/mol

CC[OH:3].O=CC[C:1]#[CH:2] → CC[O:3]/[CH:2]=[CH:1]\CC=O (addition): broken O3-H4; formed C1-H4, C2-O3; activation energy 74 kcal/mol; ΔE -32 kcal/mol

C([CH:1]=[O:2])[C:3]#[CH:4].C[CH2:5]O → C[C@H:5](O)/[CH:4]=[C:3]1/C[C@@H:1]1[OH:2] (two become one): broken C5-H6; formed C1-C3, O2-H6, C4-C5; activation energy 75 kcal/mol; ΔE -12 kcal/mol


CC(=O)[C:1](C)=[O:2].c1c[cH:4][nH][cH:3]1 → CC(=O)[C@@:1]1(C)[O:2][C@@H:3]2C=C[C@H:4]1N2 ([4+2] cycloaddition): formed C1-C4, O2-C3; activation energy 27 kcal/mol; ΔE +13 kcal/mol

CC(=O)[C:1](C)=[O:2].c1c[nH:4]c[cH:3]1 → CC(=O)[C@@:1](C)([OH:2])[C@H:3]1C=C[N:4]=C1 (addition): broken N4-H5; formed C1-C3, O2-H5; activation energy 37 kcal/mol; ΔE +1 kcal/mol

CC(=O)C([CH3:1])=[O:2].c1c[cH:3][cH:4][nH]1 → CC(=O)C(=[CH2:1])[O:2][CH:4]1NC=C[CH2:3]1 (addition): broken C1-H5; formed O2-C4, H5-C3; activation energy 44 kcal/mol; ΔE +13 kcal/mol

C[C:1](=O)[C:2](C)=O.c1c[cH:4][nH][cH:3]1 → C[C:1](=O)[C@@H:3]1C=C[C@H:4]([C:2](C)=O)N1 (two become one): broken C1-C2; formed C1-C3, C2-C4; activation energy 60 kcal/mol; ΔE 0 kcal/mol


N[C@H:1]1[O:2]C(=[S:3])[C@:4]2(N=O)O[N:5]12 → N/[CH:1]=[N:5]/O[C:4]1(N=O)C(=[O:2])[S:3]1 (rearrangement): broken C1-O2, C4-N5; formed S3-C4; activation energy 27 kcal/mol; ΔE -5 kcal/mol